Isomers, calculated energies in kcal/mol (electronic energies, gas phase; best shapes found; ±0.6 kcal/mol)

N[C@@H]1CCC[C@H](O[N+](=O)[O-])C1 < N[C@@H]1CCC[C@@H]2ON(O)O[C@@H]12 < O=NO[C@H]1CCC[C@@H]([NH2+][O-])C1
0.0, 12.3, 28.0

CC/C(=N/O)N(C)C=S < CN/C(=N/O)C(C)C=S < C/C=C(/NO)N(C)C=S < C/N=C(\NO)C(C)C=S < C=C[C@@]1(NO)[C@@H](S)N1C < C/C=C(/[N-]O)[NH+](C)C=S
0.0, 8.0, 11.7, 18.6, 42.0, 67.1